Loss of bromide: 4 computed examples (gas phase, electronic energies; products in contact; closed-shell steps only)

(barrier, reaction energy; kcal/mol)
- C[C@@H]1NC[C@](Br)(CF)[C@H]1C → CC1=C(CF)C[NH2+]C1C.[Br-]: 65.0 ± 0.7, 1.8 ± 0.8
- N[C@@]1(N[C@H](Br)CS)CN1 → [Br-].[NH3+]C1(/N=C\CS)CN1: 49.5 ± 0.6, 12.5 ± 0.7
- CP(C)(=O)CCCBr → C[P+]1(C)CCCO1.[Br-]: 59.7 ± 0.6, 17.9 ± 0.6
- [N-]=[N+]=NCCCBr → C1CN=[N+]=NC1.[Br-]: 72.5 ± 2.1, 64.9 ± 2.1